Calculated reaction energies (gas phase, electronic energies; products apart; closed-shell steps only)

C/C=C(/C(C)=C=O)C(Cl)CF
- C/C=C1/[C@@H](C)C(=O)[C@@H](F)[C@@H]1Cl: energy change -75 ± 3 kJ/mol
- C=C(Cl)/C(=C\C)C(C)=C=O.F: energy change +41 ± 3 kJ/mol  (loss of hydrogen fluoride)
- C=C[C@]1([C@H](Cl)CF)C(C)=C1O: energy change +152 ± 3 kJ/mol
- C=C(C=O)/C(=C/C)C(Cl)CF: energy change +5 ± 3 kJ/mol  ([1,3] hydrogen shift)
- CCC(/C=C/F)=C(\C)C(=O)Cl: energy change -46 ± 3 kJ/mol
C=NC(OC)SC
- C/N=C\OC.C=S: energy change +82 ± 2 kJ/mol
- C/N=C/OC.C=S: energy change +63 ± 2 kJ/mol
- C/N=C/SC.C=O: energy change +25 ± 2 kJ/mol  (loss of formaldehyde)
- C/N=C\SC.C=O: energy change +33 ± 2 kJ/mol  (loss of formaldehyde)
- C=NC=O.CSC: energy change +3 ± 2 kJ/mol
C=CC(=C)NCSC
- C=C/C(C)=N\CSC: energy change -4 ± 2 kJ/mol  ([1,3] hydrogen shift)
- C=CC(=C)N=C.CS: energy change +94 ± 2 kJ/mol  (loss of methanethiol)
- CSC/N=C1\CC1C: energy change +78 ± 2 kJ/mol
COC1=C(C)CC(NS)O1
- COC(=O)C(C)C/C=[NH+]\[S-]: energy change -74 ± 3 kJ/mol
- COC(=O)C(C)C/C=N/S: energy change -84 ± 3 kJ/mol
- COC(=O)/C(C)=C\CNS: energy change -51 ± 3 kJ/mol
- CO/C(O)=C(\C)C/C=N\S: energy change +36 ± 3 kJ/mol
- CC1(C)CC(NS)OC1=O: energy change -157 ± 3 kJ/mol  ([1,3] shift of a group)
CCCC(CCF)NO
- CCCC(=N)CCF.O: energy change -118 ± 3 kJ/mol  (loss of water)
- CCCC(O)NCCF: energy change -122 ± 3 kJ/mol
- CCC/C=N/O.CCF: energy change +37 ± 3 kJ/mol
- CCCCCCF.N=O: energy change +125 ± 3 kJ/mol
S=C1CC1(S)Br
- C=C(S)C(=S)Br: energy change -94 ± 2 kJ/mol
- C=C([S-])C(=[SH+])Br: energy change +45 ± 9 kJ/mol  (ring opening)
- S[C@]12C[C@@]1(Br)S2: energy change +31 ± 2 kJ/mol
- S[C@]12C[C@]1(Br)S2: energy change +31 ± 2 kJ/mol
- SC1=C(SBr)C1: energy change +38 ± 2 kJ/mol  ([1,3] shift of a group)